Lowest calculated barriers found (gas phase, electronic energies; relative to separate molecules; products apart, ions in contact; closed-shell steps only; machine-learned potential)

**CN1C[C@]1(C)[C@H]1NO1**
1. CN1CC1(C)/C=[NH+]/[O-]; Ea = 46.3 ± 0.6 kcal/mol   energy change -5.4 ± 0.6 kcal/mol
**CCS[Si@H](C)[C@H](C)CC**
1. C=C.CC[C@@H](C)[Si@@H](C)S; Ea = 73.1 ± 0.7 kcal/mol   energy change 22.7 ± 0.6 kcal/mol
2. CC.CCC(C)[Si](C)=S; Ea = 76.9 ± 2.1 kcal/mol   energy change 10.5 ± 0.6 kcal/mol
3. C=[SiH]SCC.CCCC; Ea = 96.0 ± 0.6 kcal/mol   energy change 49.9 ± 0.6 kcal/mol
4. C.CCS/[SiH]=C(\C)CC; Ea = 96.0 ± 0.7 kcal/mol   energy change 48.4 ± 0.6 kcal/mol
5. CC[C@@H](C)[Si@](C)(S)CC; Ea = 105.0 ± 0.6 kcal/mol   energy change -11.6 ± 0.6 kcal/mol
**O=C(F)OC1=C=CCCO1**
1. O=C(F)C1=CCCOC1=O; Ea = 11.0 ± 0.7 kcal/mol   energy change -63.2 ± 0.7 kcal/mol
2. C#CC(=O)OC(=O)F.C=C; Ea = 29.7 ± 0.7 kcal/mol   energy change 0.9 ± 0.7 kcal/mol
3. C=CC#COC(=O)F.C=O; Ea = 45.4 ± 0.7 kcal/mol   energy change 22.1 ± 0.7 kcal/mol
4. O=C(F)OC1C#COCC1; Ea = 59.5 ± 0.7 kcal/mol   energy change 23.9 ± 0.7 kcal/mol
**CC/N=C/N(SCO)C(C)N**
1. CCN/C=N/C(C)N.OC=S; Ea = 47.5 ± 0.8 kcal/mol   energy change 3.5 ± 0.8 kcal/mol
2. CC/N=C/NSCO.CC=N; Ea = 55.1 ± 0.8 kcal/mol   energy change 18.1 ± 0.8 kcal/mol
3. C=CN(/C=N/CC)SCO.N; Ea = 76.8 ± 0.8 kcal/mol   energy change 18.6 ± 0.8 kcal/mol
4. C=C.CC(N)N(C=N)SCO; Ea = 76.9 ± 0.8 kcal/mol   energy change 21.2 ± 0.8 kcal/mol
5. C.CC/N=C/N(C=N)SCO; Ea = 104.3 ± 0.8 kcal/mol   energy change 14.4 ± 0.8 kcal/mol
**CC1=CCN/C1=C\CO**
1. C=CC1=NCC=C1C.O; Ea = 34.6 ± 0.7 kcal/mol   energy change 6.7 ± 0.6 kcal/mol
2. CC1=CCN=C1CCO; Ea = 53.5 ± 0.6 kcal/mol   energy change -8.5 ± 0.6 kcal/mol
3. Cc1cc[nH]c1CCO; Ea = 73.1 ± 0.6 kcal/mol   energy change -16.6 ± 0.6 kcal/mol
**CN(C)CN1CC1**
1. C=NCCN(C)C; Ea = 55.2 ± 0.5 kcal/mol   energy change -12.2 ± 0.5 kcal/mol
**C1=COCNN1.FC1C/C1=C\Cl**
1. FC1CC1C(Cl)[NH+]1COC=C[N-]1; Ea = 28.4 ± 0.8 kcal/mol   energy change -2.6 ± 0.8 kcal/mol
2. F[C@H]1C[C@@H]1[C@@H](Cl)[C@H]1C=NNCO1; Ea = 29.8 ± 0.8 kcal/mol   energy change -42.8 ± 0.9 kcal/mol
3. F[C@H]1C[C@@H]1[C@@H](Cl)[C@@H]1C=NNCO1; Ea = 31.2 ± 0.8 kcal/mol   energy change -42.5 ± 0.8 kcal/mol
4. F[C@H]1C=C1[C@@H](Cl)[C@@H]1CNNCO1; Ea = 53.8 ± 0.9 kcal/mol   energy change -9.1 ± 0.8 kcal/mol
5. F[C@H]1C=C1[C@@H](Cl)[C@H]1CNNCO1; Ea = 55.4 ± 0.9 kcal/mol   energy change -12.0 ± 0.8 kcal/mol
6. F[C@H]1C/C1=C(\Cl)[C@H]1COCNN1; Ea = 68.7 ± 0.8 kcal/mol   energy change -21.3 ± 0.8 kcal/mol
**COCc1cccc(C)c1C**
1. C=C1CC=CC(C)=C1C.C=O; Ea = 64.4 ± 0.4 kcal/mol   energy change 39.8 ± 0.4 kcal/mol
**C/N=C(/S)C(C)(C)OCCl**
1. CNC(=S)C(C)(C)OCCl; Ea = 24.1 ± 0.7 kcal/mol   energy change -18.7 ± 0.7 kcal/mol
2. CC(C)OCCl.CN=C=S; Ea = 82.0 ± 0.7 kcal/mol   energy change -1.6 ± 0.7 kcal/mol
3. CC1(C)[OH+]CCN=C1S.[Cl-]; Ea = 102.1 ± 0.7 kcal/mol   energy change 36.5 ± 0.7 kcal/mol
**CC/C(Cl)=C\Cl.N=C=C(S)C=O**
1. CC[C@](Cl)(CCl)[C@](S)(C#N)C=O; Ea = 21.3 ± 0.8 kcal/mol   energy change -36.2 ± 0.8 kcal/mol
2. CC[C@](Cl)(CCl)[C@@](S)(C#N)C=O; Ea = 21.5 ± 0.8 kcal/mol   energy change -35.2 ± 0.8 kcal/mol
**CC[Si](C)(C)S.N=CCF**
1. CC[Si](C)(C)SC(N)CF; Ea = 27.2 ± 0.7 kcal/mol   energy change -18.9 ± 0.7 kcal/mol
2. CC[Si](C)(C)F.N=CCS; Ea = 65.5 ± 0.7 kcal/mol   energy change -29.7 ± 0.7 kcal/mol
3. C[C@H]([C@@H](N)CF)[Si](C)(C)S; Ea = 77.8 ± 0.7 kcal/mol   energy change -20.6 ± 0.7 kcal/mol
**CC(C)(F)OCCO**
1. C=C(C)OCCO.F; Ea = 41.5 ± 0.6 kcal/mol   energy change 19.5 ± 0.6 kcal/mol
2. C=COC(C)(C)F.O; Ea = 73.7 ± 0.6 kcal/mol   energy change 11.3 ± 0.6 kcal/mol
3. C=CO.CC(C)(O)F; Ea = 73.8 ± 0.6 kcal/mol   energy change 11.3 ± 0.6 kcal/mol
4. CC(C)F.O=CCO; Ea = 99.2 ± 2.1 kcal/mol   energy change 14.3 ± 0.6 kcal/mol
5. C=O.COC(C)(C)F; Ea = 109.3 ± 0.6 kcal/mol   energy change 22.0 ± 0.6 kcal/mol